Computed reactant, transition state and product (gas phase, electronic energies; ±0.6 kcal/mol)

NCOC1OCCCO1 → C=N.OC1OCCCO1

Start (Å)
N -0.6 -2.0 -2.6
C -1.5 -1.1 -1.8
O -1.0 0.2 -1.5
C -0.1 0.2 -0.4
O -0.8 -0.0 0.8
C 0.0 -0.0 1.9
C 0.8 1.3 2.0
C 1.4 1.6 0.6
O 0.5 1.4 -0.4
H -0.3 -1.5 -3.4
H 0.2 -2.3 -2.0
H -2.4 -1.0 -2.3
H -1.7 -1.7 -0.9
H 0.7 -0.6 -0.5
H -0.6 -0.2 2.8
H 0.8 -0.8 1.8
H 0.0 2.1 2.1
H 1.5 1.3 2.8
H 2.2 0.8 0.5
H 1.8 2.6 0.5

Saddle point (Å), 47.9 kcal/mol above the start
N -1.9 -1.4 -2.7
C -2.3 -0.7 -1.8
O 0.0 -0.3 -1.7
C 0.6 -0.1 -0.5
O -0.3 -0.4 0.5
C 0.3 -0.3 1.8
C 0.9 1.1 2.0
C 1.8 1.4 0.8
O 1.1 1.2 -0.4
H -2.2 -1.3 -3.7
H -0.9 -1.7 -2.6
H -3.1 -0.0 -1.9
H -1.8 -0.8 -0.8
H 1.5 -0.8 -0.4
H -0.5 -0.5 2.6
H 1.1 -1.1 1.9
H 0.1 1.8 2.1
H 1.5 1.1 3.0
H 2.7 0.7 0.9
H 2.2 2.4 0.9

Product (Å), 6.6 kcal/mol from the start
N -2.0 0.2 -2.2
C -2.7 0.3 -1.2
O 0.5 -1.2 -1.9
C 0.9 -0.8 -0.7
O -0.0 -1.1 0.3
C 0.4 -0.8 1.6
C 0.8 0.7 1.7
C 1.8 1.0 0.5
O 1.2 0.6 -0.7
H -2.5 0.6 -3.0
H -0.4 -0.7 -2.1
H -3.6 0.8 -1.1
H -2.3 -0.2 -0.3
H 1.8 -1.4 -0.5
H -0.4 -1.0 2.3
H 1.3 -1.4 1.8
H -0.1 1.3 1.6
H 1.3 0.9 2.6
H 2.7 0.5 0.7
H 2.0 2.1 0.4

Changing bonds at start, saddle and product (Å; atoms numbered as listed): N1-H11 1.01, 1.03, 1.85; C2-O3 1.43, 2.34, 3.53; O3-H11 2.75, 1.95, 0.98